Calculated relative energies of isomers, kcal/mol (gas phase, no zero-point energy; best shapes found; ±0.7 kcal/mol)

C=CCCC(=O)N(C)CF < COC1(/N=C\F)CCCC1 < C=CCC/C(=N\CF)OC < C=CCN(CF)C(=C)OC
0, 9, 19, 32